Calculated relative energies of isomers, kcal/mol (electronic energies, gas phase; best shapes found)

CS(=O)(=O)COC(=O)CC=O  0
CS(=O)(=O)COC(=O)/C=C/O  2 ± 1
C=S(=O)(O)COC(=O)/C=C/O  45 ± 1
C=S1(=O)COC(=O)CC(O)O1  49 ± 1
C=S1(=O)COC(O)(/C=C/O)O1  60 ± 1

CSSC=N  0
CNC=S=S  2 ± 1
CSNC=S  7 ± 1

CC1C=NSNC1  0
CC(C=N)/C=N/S  10 ± 2
CC(C=N)/C=[NH+]/[S-]  15 ± 2
C=NSN/C=C/C  18 ± 2
C=NSN/C=C\C  21 ± 2
CC(C=N)CN=S  28 ± 2
CC1CN=[SH]C1=N  36 ± 2

CC1=COC(C)=CC1  0
C=C(C)/C=C\C(C)=O  7 ± 1
C=C1CC[C@@]2(C)O[C@@H]12  12 ± 1
CC1=CC[C@@]2(C)O[C@@H]12  12 ± 1
C=C1OC[C@@]2(C)C[C@@H]12  14 ± 1
C[C@@H]1C=C[C@]2(C)O[C@H]12  15 ± 1
C=C=CCC(C)C=O  26 ± 1

C=C1COC(=O)C1(O)Br  0
C[C@@]12COC(=O)[C@]1(Br)O2  13 ± 1
C[C@]1(C=O)O[C@@]1(Br)C=O  34 ± 1
CC1(Br)O[C]COC1=O  56 ± 1

CCNC(=O)C=C=N  0
CCNC(=O)C#CN  15 ± 1
CCNC(O)=C=C=N  30 ± 1

C/C=C1/COCC1=O  0
C=C(CC)C(=O)C=O  1 ± 1
CCC1=C(C=O)OC1  24 ± 1

N=C1CC(C(=N)N=O)S1  0
C=C1NNC(N=O)=CS1  19 ± 2
C=C([NH-])/[S+]=C\C(=N)N=O  53 ± 2

O=C(/C=C\C(F)F)OCOC(F)(F)F  0
O=C(OCOC(F)(F)F)C1CC1(F)F  9 ± 1
O/C(=C\C=C(F)F)OCOC(F)(F)F  25 ± 1

O=C1C=NC(F)/C1=C/O  0
C=NC(F)C(=C=O)C=O  19 ± 1
O=C[C@@]12C(=O)CN1[C@H]2F  43 ± 1
O=C=C1C(F)N1CC=O  61 ± 1